Easiest reactions found, calculated (electronic energies, gas phase; relative to the pair in contact; products in contact)

reaction, reaction energy, barrier (kJ/mol)
C=[N+]([O-])[O-].O=C1C=C(CCO)C(=O)O1 -> O=C1OC([O-])=C(CCO)C1C[N+](=O)[O-] | -87 ± 4 | 17 ± 4
C=[N+]([O-])[O-].O=C1C=C(CCO)C(=O)O1 -> O=C(/C=C(/CCO)C(=O)[O-])C[N+](=O)[O-] | -41 ± 4 | 25 ± 4
C=C[O-].O=C=Cc1ccccc1 -> C=CO.[O-]C#Cc1ccccc1 | -17 ± 2 | 7 ± 2
C=C[O-].O=C=Cc1ccccc1 -> O=[C-]/C=C1/C=CC=CC1CC=O | 100 ± 2 | 127 ± 2
C=C[O-].O=C=Cc1ccccc1 -> [O-]/C(=C\c1ccccc1)C[C]O | 103 ± 2 | 304 ± 2
C=C[O-].CCC=C=O -> C=CO.CCC#C[O-] | 6 ± 1 | 20 ± 1
C=C[O-].CCC=C=O -> C=COC([C-]=O)CC | 107 ± 1 | 154 ± 1
C#CCC=C=O.C=C[O-] -> C#CCC#C[O-].C=CO | 8 ± 2 | 19 ± 2
C#CCC=C=O.C=C[O-] -> C#CC/C=C(/[O-])CC=O | -94 ± 2 | 35 ± 2
C=C[O-].CSC=C=O -> C=CO.CSC#C[O-] | -17 ± 2 | 3 ± 2
C=C[O-].CSC=C=O -> CCC=O.O=C=C[S-] | -86 ± 2 | 243 ± 2
C=C[O-].CSC=C=O -> C=COC.O=C=C[S-] | 8 ± 2 | 268 ± 3
C=C[O-].C[Si](C)(C)C=C=O -> C=CO.C[Si](C)(C)C#C[O-] | -28 ± 3 | 3 ± 3
C=C[O-].C[Si](C)(C)C=C=O -> CC=O.C[Si](C)(C)C#C[O-] | -43 ± 3 | 34 ± 3
C=C(C)C=C=O.C=C[O-] -> C=C(C)C#C[O-].C=CO | -18 ± 2 | 3 ± 2
C=C(C)C=C=O.C=C[O-] -> C#C[O-].C=COC(=C)C | 101 ± 2 | 196 ± 2
C=C=O.CC(=O)[O-] -> C#C[O-].CC(=O)O | 12 ± 1 | 22 ± 1